Nc1ccc([SiH2]Cl)cc1 with 8 partners: lowest computed barriers found (electronic energies, gas phase; reactants and products apart; ±0.9 kcal/mol)

| partner | products | barrier (kcal/mol) | reaction energy (kcal/mol) |
|---|---|---|---|
| formaldehyde oxide | N=C1C=CC([SiH2]Cl)=CC1COO | 2.3 | -23.8 |
| nitrone | CN1C[C@H]2C=C(N)C=C[C@@]2([SiH2]Cl)O1 | 21.9 | 6.5 |
| cyclopentadiene | Nc1ccc([Si@H](Cl)[C@@H]2C=CCC2)cc1 | 27.7 | -28.1 |
| isoprene | CC(C)=CC[SiH](Cl)c1ccc(N)cc1 | 29.7 | -33.8 |
| furan | Nc1ccc([Si@H](Cl)[C@H]2C=CCO2)cc1 | 34.2 | -8.8 |
| vinyl alcohol | NC1=C[C@H]2C[C@H](O)[C@@H]1C=C2[SiH2]Cl | 37.3 | 0.8 |
| hydroxyborane | BO[SiH](Cl)c1ccc(N)cc1.[H][H] | 38.1 | -20.3 |
| methanethiol | CS[C@@]1(N)C=C[C@H]([SiH2]Cl)C=C1 | 43.6 | 15.1 |